Calculated reactions, lowest barriers found (electronic energies, gas phase; reactants and products apart; machine-learned potential)

reaction, barrier, reaction energy (kcal/mol)
C/C(N)=C\Cl.O=C=C1BC1Cl >> C/C(=C\Cl)[NH2+][BH-]1C(=C=O)C1Cl  -4 ± 1  -27 ± 1
C/C(N)=C\Cl.O=C=C1BC1Cl >> C=C(N)[C@@H](Cl)O/C=C1/B[C@@H]1Cl  53 ± 1  +6 ± 1
NCSC(=O)C1C=N1 >> C=N.OC(=S)C1C=N1  27 ± 1  +27 ± 1
NCSC(=O)C1C=N1 >> O=C1SCN[C@@H]2N[C@H]12  41 ± 1  -17 ± 1
NCSC(=O)C1C=N1 >> N#CCC(=O)SCN  46 ± 2  -37 ± 1
NCSC(=O)C1C=N1 >> O[C@@]1([C@@H]2C=N2)NCS1  58 ± 1  +18 ± 1